Loss of hydrogen, calculated reaction energy and barrier (gas phase, no zero-point energy; products apart, ions in contact; closed-shell steps only; from a machine-learned potential)

reaction energy, barrier in kcal/mol
CP(C)CC(N)F>>CP(C)CC(=N)F.[H][H]  +27.4 ± 0.5  107.8 ± 0.5
CB(C)C(C)(C)C(S)S>>CB(C)C(C)(C)C(=S)S.[H][H]  +24.2 ± 0.6  80.7 ± 0.6
C1=NCN[SiH2]1>>[H][H].c1nc[siH][nH]1  +35.9 ± 0.4  56.7 ± 0.4
C/C(N)=C(/N)OCN>>CC(=N)C(=N)OCN.[H][H]  +16.5 ± 0.6  74.6 ± 0.6
CC[SiH2]C#N>>N#C[SiH]1CC1.[H][H]  +47.2 ± 0.4  98.1 ± 0.4
CC=[SH+]>>CC#[S+].[H][H]  +26.3 ± 0.2  69.1 ± 2.0
C=C(Cl)[C@H]1C[C@@H](CF)C=N1>>C=C(Cl)C1=NC=C(CF)C1.[H][H]  +28.5 ± 0.7  62.4 ± 0.7
[BH3-][SH+]CC(F)F>>BSCC(F)F.[H][H]  -1.7 ± 0.4  22.5 ± 0.4
C=N[SiH2]COC>>[C-]#[N+][SiH2]COC.[H][H]  +19.5 ± 0.4  84.4 ± 0.4
OC[N+]#C[SiH3]>>N#C[SiH2]C=[OH+].[H][H]  +44.4 ± 0.4  97.5 ± 0.3